Calculated reactions and barriers (gas phase, electronic energies; reactants and products apart; closed-shell steps only; ±0.8 kcal/mol)

reactant: C[N:3]([C@@H:2]1C=C[C@@H](CCO)[CH:1]=C1)[CH3:4]
product: C[N:3]=[CH2:4].OCCC1C=C[CH:2]=C[CH2:1]1
bonds: broken C2–N3, C4–H5; formed C1–H5
barrier: 56 kcal/mol
reaction energy: 15 kcal/mol

reactant: CN(C)[C@@H:2]1C=[CH:1][C@@H](CCO)[CH:4]=[CH:3]1
product: CN(C)[C:2]1=C[C@@H:1]2[C@@H](CCO)[C@@H:4]2[CH2:3]1
bonds: broken C2–H5; formed C1–C4, C3–H5
barrier: 64 kcal/mol
reaction energy: 4 kcal/mol

reactant: CN(C)[C@@H]1[CH:2]=[CH:1][C@@H:4](CCO)C=[CH:3]1
product: CN(C)[C@@H]1[C@H:2]2[CH2:1][C:4](CCO)=C[C@@H:3]12
bonds: broken C4–H5; formed C1–H5, C2–C3
barrier: 68 kcal/mol
reaction energy: 9 kcal/mol

reactant: CCN(N)[C@@H:1](C)[C@@H:2](C)[SH:3]
product: CCN(N)[CH2:1]C.C[CH:2]=[S:3]
bonds: broken C1–C2, S3–H4; formed C1–H4
barrier: 77 kcal/mol
reaction energy: 24 kcal/mol

reactant: F/C(Br)=[CH:2]\C#[CH:1].N[C@@]12C[C@@H]1N2
product: FC(Br)=[C:2]=C=[CH2:1].N[C@@]12C[C@@H]1N2
bonds: broken C2–H3; formed C1–H3
barrier: 47 kcal/mol
reaction energy: 11 kcal/mol